[1,4] hydrogen shift, calculated reaction energy and barrier (electronic energies, gas phase; closed-shell steps only)

reaction energy, barrier in kJ/mol
C[CH+]COC | C=CC[OH+]C | -72 ± 1 | 60 ± 1
O=C=C1C=NNCN1O | O=CC1=[N+]([O-])CNN=C1 | -59 ± 3 | 127 ± 3
C/C=C(/NO)C(C)=S | CC/C([NH+]=O)=C(\C)[S-] | -49 ± 2 | 128 ± 3
C=C(N)CN=O | C=C([NH-])C[NH+]=O | 127 ± 9 | 172 ± 9
O=C=C(O)C1=NC(=O)NC1 | O=C/C(O)=C1\C=[NH+]C([O-])=N1 | -6 ± 3 | 191 ± 3
C=C(O)C(=C)N(C)S | C=C(O)/C(C)=[N+](/C)[S-] | -1 ± 2 | 206 ± 2
C=C(S)C(=O)O | CC(=[SH+])C(=O)[O-] | 165 ± 2 | 231 ± 2
C=C1CBCN/C1=C\C | C=C1C=[BH-]C[NH+]=C1CC | 31 ± 3 | 252 ± 3
C=C=C/C(O)=C(\N)OC | C=C/C=C(/[O-])C(=[NH2+])OC | -35 ± 3 | 314 ± 9
C=C1OCCSC1=C | C=C1OCC=[S+][C-]1C | 104 ± 2 | 351 ± 9
COc1scc(C)c1S | COC1=[S+]CC(C)=C1[S-] | 91 ± 3 | 353 ± 3
C=C1BCC/C1=C\N | CC1=[BH-]CC=C1C=[NH2+] | 106 ± 9 | 365 ± 2